Isomers by computed energy, eV (electronic energies, gas phase; best shapes found; ±0.02 eV)

| isomer | energy |
|---|---|
| C=NC(C)C(=N)NC | 0.00 |
| CNC1=NN(C)C1C | 1.32 |
| C/N=C1/NN(C)C1C | 1.45 |
| CCN(C)N=C=NC | 1.54 |
| CNC1N=[N+](C)[C-]1C | 2.71 |

| isomer | energy |
|---|---|
| CCC(O)(C#N)Cc1cccs1 | 0.00 |
| CC[C@@]1(C#N)C[C@@H]2SC=C[C@H]2O1 | 1.08 |
| C=C=CC(=S)CC(O)(C#N)CC | 2.06 |
| CCC1(C#N)CC2=CC[CH-][S+]2O1 | 2.27 |

| isomer | energy |
|---|---|
| CN1C=CCNC1 | 0.00 |
| C=CCN(C)C=N | 0.13 |
| C=NCC/C=N/C | 0.43 |
| C=NC/C=C\NC | 0.65 |
| C=CN(C)CN=C | 0.70 |

| isomer | energy |
|---|---|
| C=C(N)C1=C(CN)OCO1 | 0.00 |
| CC(=N)C(=C=CN)OCO | 0.65 |
| C[C@@]1(N)C(=C=CN)O[C@H]1O | 0.81 |
| C=C(N)C(=C=CN)OCO | 0.82 |